Calculated reactions and barriers (gas phase, no zero-point energy; from a machine-learned potential, ±4 kJ/mol)

CC(C)[NH:2]C(=S)[NH:1]c1ccccc1 → CC(C)/[N:2]=C(\[S-])[NH2+:1]c1ccccc1 ([1,3] hydrogen shift): broken N2-H3; formed N1-H3; Ea = 197 kJ/mol, energy change 122 kJ/mol